Calculated relative energies of isomers, kcal/mol (electronic energies, gas phase; best shapes found; from a machine-learned potential, ±0.6 kcal/mol)

| isomer | energy |
|---|---|
| C=C(CCC=O)[N+](=O)[O-] | 0 |
| C=C1COC2CON1O2 | 17 |
| C=COCC(=C)[N+](=O)[O-] | 19 |
| C=COCC(=C)ON=O | 21 |